Isomers by computed energy, kcal/mol (electronic energies, gas phase; best shapes found; machine-learned potential, ±0.6 kcal/mol)

CC(=O)CNC(=O)CN  0.0
NCC(=O)N/C=C\CO  16.0
NCC(=O)NCC1CO1  28.9
N/C=C(/O)NCC1CO1  55.3
N/C=C(/[O-])[NH2+]CC1CO1  70.1

---

C[C@H]1CON=C1[C@H](C)N  0.0
C=C(C)/C(=N/O)C(C)N  9.8
CC(C)=C(N=O)C(C)N  23.3

---

CC1=C(Cl)CC(C)C1  0.0
C=C(C)C/C(Cl)=C/C  17.9
C=CC1(Cl)CC1(C)C  28.3

---

C/C(=N/CC(N)F)C(=O)F  0.0
COC(F)=C=NCC(N)F  53.9
CO/C(F)=C1\[N-]CC(F)[NH2+]1  77.5

---

C/C=N/SC(=O)CC  0.0
C/C=N/OC(=S)CC  32.6
C/C=C1\ONC(C)S1  35.7
C=CNOC(=S)CC  41.8

---

CN(/C=C\Br)CO  0.0
ON1CCC1CBr  25.4
CCN(O)/C=C\Br  29.2